c1csc(C2CO2)c1 with 8 partners: lowest computed barriers found (gas phase, electronic energies; reactants and products apart; machine-learned potential, ±0.04 eV)

| partner | products | barrier (eV) | reaction energy (eV) |
|---|---|---|---|
| hydrogen chloride | OCC(Cl)c1cccs1 | 0.68 | -1.33 |
| performic acid | O=CO.O=S1C=CC=C1C1CO1 | 0.79 | -1.06 |
| 1,3-butadiene | C1=CC[C@@H]2SC([C@H]3CO3)=C[C@@H]2C1 | 1.34 | -0.98 |
| methylborane | C[BH-]1C2C=CC(C3CO3)[S+]12 | 1.40 | -0.89 |
| methyl vinyl ether | CO[C@@H]1C[C@]2([C@@H]3CO3)C=C[C@H]1S2 | 1.44 | -0.28 |
| methanethiol | CSC(CO)c1cccs1 | 1.65 | -1.56 |
| phenol | O=C1C=CC=C[C@@H]1[C@H]1C=C([C@@H]2CO2)SC1 | 1.73 | 0.58 |
| formonitrile oxide | C1=NOC(c2cccs2)OC1 | 2.07 | -2.10 |